Calculated reaction path (gas phase, no zero-point energy; from a machine-learned potential, ±3 kJ/mol)

CC(C)NC(C)O → CC(C)N.CC=O (loss of acetaldehyde)

Reactant (Å):
C -1.85 0.63 0.35
C -0.75 0.40 -0.68
C -1.32 -0.24 -1.94
N 0.34 -0.43 -0.18
C 1.25 0.23 0.74
C 2.01 -0.81 1.54
O 2.12 1.06 -0.00
H -2.61 1.31 -0.04
H -2.34 -0.31 0.60
H -1.46 1.07 1.26
H -0.30 1.36 -0.95
H -2.13 0.36 -2.35
H -1.71 -1.23 -1.72
H -0.54 -0.35 -2.70
H -0.02 -1.28 0.23
H 0.74 0.92 1.42
H 2.51 -1.50 0.86
H 2.76 -0.31 2.15
H 1.34 -1.37 2.19
H 2.40 0.54 -0.76

Transition state (Å), 161 kJ/mol above it:
C -1.76 0.28 0.38
C -0.72 0.43 -0.71
C -1.21 -0.09 -2.05
N 0.53 -0.26 -0.34
C 1.45 0.40 0.72
C 1.77 -0.57 1.83
O 2.47 0.70 -0.13
H -2.66 0.84 0.12
H -2.04 -0.77 0.49
H -1.40 0.64 1.34
H -0.44 1.48 -0.81
H -2.10 0.44 -2.36
H -1.45 -1.15 -1.98
H -0.45 0.03 -2.82
H 0.38 -1.25 -0.18
H 0.89 1.27 1.11
H 2.22 -1.47 1.41
H 2.51 -0.11 2.49
H 0.89 -0.84 2.42
H 1.53 0.04 -0.91

Product (Å), at 36 kJ/mol:
C -2.17 0.07 0.18
C -0.92 0.11 -0.69
C -1.27 -0.03 -2.17
N 0.01 -0.92 -0.21
C 1.98 0.89 1.02
C 2.60 -0.05 2.00
O 2.42 1.11 -0.09
H -2.86 0.85 -0.11
H -2.67 -0.89 0.06
H -1.91 0.19 1.23
H -0.42 1.07 -0.54
H -1.93 0.78 -2.49
H -1.78 -0.97 -2.35
H -0.37 0.00 -2.78
H -0.41 -1.83 -0.33
H 1.08 1.42 1.37
H 3.47 -0.53 1.57
H 2.86 0.49 2.90
H 1.85 -0.80 2.26
H 0.85 -0.92 -0.79

Changing bonds at start, saddle and product (Å; atoms numbered as listed): N4–C5 1.44, 1.55, 2.95; O7–H20 0.96, 1.39, 2.66; N4–H20 2.34, 1.19, 1.01


O=C=C=C(O/C=C\[SiH3])OCO → C=O.O=C=CC(=O)O/C=C\[SiH3] (loss of formaldehyde)

Reactant (Å):
O -1.42 -1.19 3.31
C -0.81 -1.31 2.33
C -0.08 -1.63 1.30
C 0.20 -0.88 0.21
O -0.28 0.35 0.05
C 0.01 1.11 -1.08
C -0.35 2.39 -1.09
Si -1.18 3.25 0.34
O 0.96 -1.29 -0.79
C 1.54 -2.61 -0.62
O 0.60 -3.61 -0.68
H 0.50 0.57 -1.88
H -0.12 2.92 -2.00
H -1.10 4.70 0.10
H -2.60 2.86 0.43
H -0.51 2.92 1.61
H 2.08 -2.59 0.33
H 2.21 -2.71 -1.46
H 0.11 -3.57 0.15

Transition state (Å), 58 kJ/mol above it:
O -1.70 -1.25 2.91
C -1.02 -1.43 2.00
C -0.21 -1.77 1.02
C 0.17 -0.91 -0.02
O -0.34 0.32 -0.05
C 0.02 1.19 -1.08
C -0.31 2.47 -0.97
Si -1.16 3.20 0.51
O 0.98 -1.26 -0.93
C 1.65 -2.84 -0.64
O 0.73 -3.64 -0.27
H 0.53 0.72 -1.91
H -0.03 3.09 -1.81
H -1.07 4.67 0.42
H -2.58 2.81 0.55
H -0.51 2.75 1.76
H 2.37 -2.48 0.10
H 2.06 -2.99 -1.64
H 0.20 -2.99 0.62

Product (Å), at -71 kJ/mol:
O -1.79 -0.73 2.65
C -1.10 -1.15 1.83
C -0.29 -1.64 0.89
C 0.25 -0.76 -0.12
O -0.19 0.52 0.07
C 0.25 1.49 -0.81
C -0.18 2.74 -0.64
Si -1.34 3.24 0.71
O 1.00 -1.08 -1.00
C 1.78 -3.75 -1.06
O 1.11 -4.30 -0.22
H 0.92 1.13 -1.57
H 0.20 3.46 -1.36
H -1.59 4.69 0.62
H -2.63 2.53 0.59
H -0.77 2.94 2.04
H 2.74 -3.27 -0.82
H 1.47 -3.72 -2.12
H -0.05 -2.69 0.90

Bond lengths, start to saddle to product (Å; atoms in order): O9–C10 1.46, 1.75, 2.78; O11–H19 0.97, 1.22, 2.28; C3–H19 2.26, 1.35, 1.08